Computed reactions and their energies (gas phase, electronic energies; reactants and products apart; machine-learned potential, ±0.7 kcal/mol)

C=NC#N.OCC(O)CS

| product | reaction energy (kcal/mol) | kind |
|---|---|---|
| N=C=NCSCC(O)CO | -18 | addition |
| C=N.N#COCC(O)CS | +9 |  |